Lowest calculated barriers found (gas phase, electronic energies; reactants and products apart; ±0.03 eV)

reaction, barrier, reaction energy (eV)
CN(O)/C=C(O)/C=C\S>>C/N=C/C(=O)/C=C\S.O  0.91  -1.49
C=C(C#CC)N(C)CO>>C=O.CC#C/C(C)=N/C  2.03  0.78
C=C(C#CC)N(C)CO>>C=C(C#CC)NC.C=O  2.06  0.82
C=C(C#CC)N(C)CO>>C=C=C=C(C)N(C)CO  2.86  0.36
C=C(C#CC)N(C)CO>>CC=C=C1COCN1C  3.71  -0.02
NO.O=C(F)CCCO>>F.NOC(=O)CCCO  1.43  -0.32
NO.O=C(F)CCCO>>OCCCC(O)(F)NO  1.59  -0.28
NO.O=C(F)CCCO>>NOC(O)(F)CCCO  1.60  -0.39